Easiest reactions found, calculated (gas phase, electronic energies; products apart; machine-learned potential, ±0.6 kcal/mol)

Reactions of CSC(C)(N)/C=C\O

| product | barrier (kcal/mol) | reaction energy (kcal/mol) | kind |
|---|---|---|---|
| CC(=N)/C=C\O.CS | 45.1 | 8.1 | loss of methanethiol |